Calculated reaction energies (gas phase, electronic energies; products apart; closed-shell steps only; ±0.6 kcal/mol)

CC(CNO)C(=O)CN

| product | reaction energy (kcal/mol) | kind |
|---|---|---|
| CC(C=N)C(=O)CN.O | -24.5 | loss of water |
| CC1CNOC1=O.CN | 0.5 | loss of methylamine |
| C[C@@H](C(=O)CN)[C@@H](N)O | -40.5 |  |

* * *

C#CC(=C)C(C)(O)Cl

| product | reaction energy (kcal/mol) | kind |
|---|---|---|
| C#CC(=C)C(C)=O.Cl | 6.4 | loss of hydrogen chloride |
| C#CC(=C)C(=C)O.Cl | 16.4 | loss of hydrogen chloride |
| C=C=C=C.CC(=O)Cl | 16.3 |  |
| C=C(O)Cl.C=C=C=C | 36.9 |  |
| C#C[C@@]1(C)C[C@]1(O)Cl | 12.2 |  |
| C#C[C@@]1(C)C[C@@]1(O)Cl | 12.9 |  |